Isomers, calculated energies in kcal/mol (gas phase, no zero-point energy; best shapes found; from a machine-learned potential, ±0.7 kcal/mol)

NC1=CC=C=CC(F)=C1N  0.0
N=C1C(F)=CC2=CCC12N  8.8
N=C1C(N)=C(F)CC2=CC12  13.2
NC1=C(N)C2C=C2C=C1F  15.2
NC1=CC#CC=C(F)C1N  24.2
NC1=C(N)C(F)C=C=C=C1  29.1